Computed reactant, transition state and product (gas phase, electronic energies; from a machine-learned potential, ±3 kJ/mol)

CP(C)C/C(O)=C/CC(=O)O → C=CC(O)CP(C)C.O=C=O (loss of carbon dioxide)

Reactant (Å):
C -0.50 -0.74 -1.32
C -0.67 -0.22 -0.10
O -1.44 -0.89 0.81
C -0.09 1.07 0.36
C -1.08 -2.05 -1.75
C -2.35 -1.96 -2.58
O -2.69 -2.79 -3.37
O -3.13 -0.88 -2.34
P 0.93 0.83 1.90
C 1.52 2.55 2.11
C 2.40 0.05 1.15
H 0.07 -0.16 -2.03
H -1.24 -0.55 1.69
H -0.89 1.77 0.62
H 0.51 1.52 -0.43
H -1.33 -2.65 -0.88
H -0.37 -2.63 -2.35
H -2.67 -0.32 -1.70
H 2.26 2.58 2.91
H 1.97 2.94 1.20
H 0.69 3.19 2.40
H 2.13 -0.93 0.76
H 3.17 -0.08 1.91
H 2.81 0.66 0.34

Transition state (Å), 216 kJ/mol above it:
C -0.17 -0.97 -1.19
C -0.81 -0.28 -0.14
O -1.40 -1.12 0.81
C -0.32 1.04 0.37
C -0.70 -2.18 -1.67
C -2.30 -1.68 -2.39
O -2.61 -2.50 -3.21
O -2.76 -0.65 -1.89
P 0.78 0.88 1.86
C 1.40 2.61 1.89
C 2.21 0.05 1.06
H 0.46 -0.37 -1.83
H -1.96 -0.60 1.38
H -1.16 1.67 0.66
H 0.21 1.56 -0.44
H -1.08 -2.87 -0.93
H -0.20 -2.64 -2.51
H -1.70 -0.14 -1.02
H 2.18 2.70 2.64
H 1.81 2.92 0.92
H 0.59 3.28 2.17
H 1.95 -0.97 0.82
H 3.04 0.02 1.77
H 2.54 0.57 0.16

Product (Å), at -15 kJ/mol:
C -0.16 -0.83 -1.49
C -1.00 0.12 -0.69
O -1.82 -0.54 0.26
C -0.16 1.21 -0.02
C -0.14 -2.15 -1.34
C -3.66 -2.04 -1.14
O -3.52 -2.98 -0.48
O -3.83 -1.12 -1.82
P 0.93 0.55 1.32
C 1.34 2.14 2.15
C 2.49 0.28 0.41
H 0.47 -0.36 -2.25
H -1.24 -0.82 0.99
H -0.84 1.93 0.44
H 0.43 1.75 -0.77
H -0.76 -2.64 -0.60
H 0.50 -2.77 -1.96
H -1.71 0.60 -1.38
H 2.12 1.97 2.88
H 1.68 2.89 1.43
H 0.46 2.52 2.67
H 2.39 -0.58 -0.26
H 3.29 0.06 1.12
H 2.77 1.16 -0.18

Changing bonds at start, saddle and product (Å; atoms numbered as listed): C5–C6 1.52, 1.83, 3.53; O8–H18 0.97, 1.47, 2.77; C2–H18 2.56, 1.26, 1.09